Isomers, calculated energies in kcal/mol (electronic energies, gas phase; best shapes found; machine-learned potential)

CCP(C)(=O)S < CP(C)(=O)CS < CP(C)(O)=CS < C=P(C)(O)CS < C=P(C)(C)OS
0.0, 8.4 ± 0.4, 40.3 ± 0.4, 44.9 ± 0.4, 63.4 ± 0.4

CC(=O)CP(C)(C)=O < CP(C)(=O)CCC=O < CP(C)(=O)/C=C\CO < CP(C)(=O)CC1CO1 < CP(C)(O)=CC1CO1 < C=P(C)(O)CC1CO1 < CP1(C)(O)CC2OC21 < CP1(C)(O)CC12CO2
0.0, 7.8 ± 0.6, 22.4 ± 0.6, 30.2 ± 0.6, 63.6 ± 0.6, 67.5 ± 0.6, 79.0 ± 0.6, 92.5 ± 0.6

O=C(/N=C\S)C1CN1 < S=C/N=C1\CCNO1 < S/C=N\C1=CCNO1 < S[C@@H]1N=C2ONC[C@@H]21 < ONCC=C=NC=S
0.0, 21.0 ± 0.6, 31.8 ± 0.6, 52.1 ± 0.6, 52.5 ± 0.6

C=C1NCCCC1CO < C=CCCC(=N)CCO < C=CC/N=C(/C)CCO < C=CCNC(=C)CCO
0.0, 8.1 ± 0.6, 18.5 ± 0.6, 19.1 ± 0.6

C1CONSC1 < NOCCC=S < C=CCSNO < [S-][NH+]1CCCO1 < N=[S+]CCC[O-]
0.0, 8.7 ± 0.4, 10.7 ± 0.4, 13.5 ± 0.4, 35.0 ± 2.0

CNC(=N)/C=C(/C)C#N < CNC(N)=C=C(C)C#N < C[NH2+]C([NH-])=C=C(C)C#N < C[N-]C([NH3+])=C=C(C)C#N < C[N-]C(N)=C=C(C)C#[NH+]
0.0, 24.0 ± 0.6, 56.0 ± 0.7, 57.7 ± 0.7, 71.6 ± 0.6

CS(=O)C(O)C(O)C=O < CS(=O)C1OC(O)C1O < [CH2-][S+]1OC(O)C(O)C1O < [CH2-][S+](O)C(O)C(O)C=O < C[S+](O)[C-](O)C(O)C=O
0.0, 6.8 ± 0.6, 21.0 ± 0.6, 30.5 ± 0.6, 31.2 ± 0.7

CC(=C=S)N=C=O < CC1=NC(=O)C1=S < C=C/N=C1/OC1=S < C=C1N=C([O-])C1=[SH+]
0.0, 7.6 ± 0.5, 40.8 ± 0.5, 42.6 ± 0.5

CC(S)NC=C(N)N < CC([S-])[NH2+]C=C(N)N < CC([S-])/[NH+]=C\C(N)N
0.0, 18.2 ± 0.6, 24.5 ± 0.6

C=C1[C@H](C)NO[C@@H]1N < C=C(C=N)C(C)NO < C=C(C=[NH2+])C(C)N[O-]
0.0, 11.3 ± 0.6, 38.6 ± 2.1